Lowest calculated barriers found (gas phase, electronic energies; reactants and products apart)

Reactions of C1=C(C2=NC2)N1.C=C1CC(=N)S1

| product | barrier (kcal/mol) | reaction energy (kcal/mol) |
|---|---|---|
| N=C1CC(CC2N/C2=C2/C[N-]2)=[S+]1 | 13.3 ± 2.2 | -4.6 ± 2.2 |
| N=C1C[C@H](C[C@]2(C3=NC3)C=N2)S1 | 13.6 ± 0.8 | -59.3 ± 0.8 |
| C[C@]1([C@H]2N=C2C2=NC2)CC(=N)S1 | 16.2 ± 0.8 | -59.6 ± 0.8 |
| C[C@]1([C@]2(C3=NC3)C=N2)CC(=N)S1 | 17.1 ± 0.8 | -62.3 ± 0.8 |
| C=C1C[C@H](N[C@@]2(C3=CN3)C=N2)S1 | 33.9 ± 0.8 | -12.1 ± 0.8 |

---

Reactions of CC1=C[C@]2(O)C[C@@H]2N1N

| product | barrier (kcal/mol) | reaction energy (kcal/mol) |
|---|---|---|
| C[C-]1C=C(O)CC=[N+]1N | 11.6 ± 0.6 | 8.9 ± 0.7 |
| CC1=CC(=O)C(C)N1N | 32.0 ± 0.7 | -32.7 ± 0.6 |
| C=C/C(O)=C\C(C)=N\N | 35.7 ± 0.7 | -8.7 ± 0.6 |
| CC1=[N+](N)[CH-]CC(=O)C1 | 60.3 ± 0.7 | 6.8 ± 0.6 |

---

Reactions of C=CC(C)(OF)N(C)N

| product | barrier (kcal/mol) | reaction energy (kcal/mol) |
|---|---|---|
| C=CO/C(C)=[N+](/C)[NH-].F | 21.9 ± 0.8 | -39.9 ± 0.6 |
| C/C=C(\C)OF.C=NN | 49.5 ± 0.7 | 10.7 ± 0.6 |

---

Reactions of CC(CN)SCC=N

| product | barrier (kcal/mol) | reaction energy (kcal/mol) |
|---|---|---|
| C=CN.CC(=S)CN | 45.6 ± 0.6 | 20.7 ± 0.6 |
| C=C(C)SCC=N.N | 67.8 ± 0.6 | 12.0 ± 0.6 |
| NC[C@H]1C[C@@H](N)CS1 | 88.5 ± 0.6 | -14.2 ± 0.6 |
| C#N.CSC(C)CN | 101.2 ± 0.6 | 8.9 ± 0.6 |
| C=N.CCSCC=N | 108.9 ± 0.6 | 22.2 ± 0.6 |